Reactions found by calculation (gas phase, no zero-point energy; products apart; closed-shell steps only)

O=C1NC(=[O:1])[C@@H:2]([CH2:3]C#[CH:4])[C@@H]1CF>>O=C1NC([O:1][CH:4]=C=[CH2:3])=[CH:2]C1CF
broken C2-C3; formed O1-C4
barrier 62.0 ± 0.8 kcal/mol; ΔE = 39.0 ± 0.8 kcal/mol

C#C[CH2:3][C@H:2]1[C@H](CF)C(=O)N[C:1]1=O>>C#C/[CH:3]=[CH:2]/C(CF)C(=O)N[CH:1]=O
broken C1-C2, C3-H4; formed C1-H4
barrier 99.8 ± 2.2 kcal/mol; ΔE = 28.3 ± 0.8 kcal/mol

C#CC[C@@H]1C(=O)[NH:2][C:1](=O)[C@H:3]1CF>>C#CCC(C(=O)[N:2]=[C:1]=O)[CH2:3]CF
broken C1-C3, N2-H4; formed C3-H4
barrier 113.0 ± 0.8 kcal/mol; ΔE = 20.9 ± 0.8 kcal/mol

* * *

C#C[C@@H]1C(=O)[NH:1]C(=[O:2])[C@@H]1C=O>>C#C[C@@H]1C(=O)[N:1]=C([OH:2])[C@@H]1C=O
broken N1-H3; formed O2-H3
barrier 54.7 ± 0.8 kcal/mol; ΔE = 15.2 ± 0.8 kcal/mol

C#C[C@@H]1C(=[O:1])[NH:2]C(=O)[C@@H]1C=O>>C#C[C@@H]1C([OH:1])=[N:2]C(=O)[C@@H]1C=O
broken N2-H3; formed O1-H3
barrier 55.1 ± 0.8 kcal/mol; ΔE = 15.5 ± 0.8 kcal/mol

O=C[C@H:2]1C(=[O:1])NC(=O)[C@H:3]1C#[CH:4]>>O=C/[CH:2]=C1/NC(=O)[CH:3]=C=[CH:4][O:1]1
broken C2-C3; formed O1-C4
barrier 71.5 ± 0.8 kcal/mol; ΔE = 39.7 ± 0.8 kcal/mol

O=C[C@H]1C(=O)[NH:2][C:1](=O)[C@H:3]1C#[CH:4]>>O=CC(C(=O)[N:2]=[C:1]=O)[CH:3]=C=[CH2:4]
broken C1-C3, N2-H5; formed C4-H5
barrier 81.3 ± 0.9 kcal/mol; ΔE = 13.7 ± 0.8 kcal/mol

* * *

C#C[C@H]1C(=O)NC(=O)[C@H:1]1[CH:2](F)[F:3]>>C#CC1C(=O)NC(=O)/[C:1]1=[CH:2]/F.[FH:3]
broken C1-H4, C2-F3; formed F3-H4
barrier 64.0 ± 0.8 kcal/mol; ΔE = 16.8 ± 0.8 kcal/mol

O=C1NC(=[O:1])[C@@H:3](C(F)F)[C@H:2]1C#[CH:4]>>O=C1N/C(=[CH:3]/C(F)F)[O:1][CH:4]=C=[CH:2]1
broken C2-C3; formed O1-C4
barrier 74.3 ± 0.8 kcal/mol; ΔE = 44.1 ± 0.8 kcal/mol

O=C1NC(=[O:1])[C@H:2]([C:3]#[CH:4])[C@@H]1C(F)F>>O=C1Nc2[o:1][cH:4][cH:3][c:2]2C1C(F)F
broken C2-H5; formed O1-C4, C3-H5
barrier 81.1 ± 0.8 kcal/mol; ΔE = -6.8 ± 0.8 kcal/mol

O=C1N[C:1](=[O:2])[C@H:3](C#[CH:4])[C@@H]1C(F)F>>O=C1N[C@@H:1]2[O:2][CH:4]=C=[C:3]2[C@@H]1C(F)F
broken C3-H5; formed C1-H5, O2-C4
barrier 91.9 ± 0.8 kcal/mol; ΔE = 56.1 ± 0.8 kcal/mol

C#C[C@@H:3]1[C@H](C(F)F)C(=O)[NH:1][C:2]1=O>>C#C[CH2:3]C(C(=O)[N:1]=[C:2]=O)C(F)F
broken N1-H4, C2-C3; formed C3-H4
barrier 108.9 ± 0.9 kcal/mol; ΔE = 14.4 ± 0.8 kcal/mol

* * *

CS[C@@H]1C(=O)NC(=[O:1])[C@H:2]1[C:3](=O)[OH:4]>>CSC1C(=O)NC([OH:1])=[CH:2]1.O=[C:3]=[O:4]
broken C2-C3, O4-H5; formed O1-H5
barrier 29.2 ± 0.8 kcal/mol; ΔE = 16.4 ± 0.8 kcal/mol

CS[C@@H]1C(=[O:1])[NH:2]C(=O)[C@H]1C(=O)O>>CS[C@@H]1C([OH:1])=[N:2]C(=O)[C@H]1C(=O)O
broken N2-H3; formed O1-H3
barrier 55.2 ± 0.9 kcal/mol; ΔE = 16.1 ± 0.8 kcal/mol

O=C(O)[C@@H]1C(=O)NC(=[O:1])[C@H:2]1[S:3][CH3:4]>>O=C(O)C1C(=O)NC([OH:1])=[CH:2]1.[S:3]=[CH2:4]
broken C2-S3, C4-H5; formed O1-H5
barrier 56.8 ± 0.8 kcal/mol; ΔE = 51.0 ± 0.8 kcal/mol

CS[C@@H]1C(=O)[NH:1]C(=[O:2])[C@H]1C(=O)O>>CS[C@@H]1C(=O)[N:1]=C([OH:2])[C@H]1C(=O)O
broken N1-H3; formed O2-H3
barrier 56.8 ± 0.8 kcal/mol; ΔE = 17.7 ± 0.8 kcal/mol

CS[C@@H]1C(=O)NC(=O)[C@H:1]1[C:2](=O)[OH:3]>>CSC1C(=O)NC(=O)[C:1]1=[C:2]=O.[OH2:3]
broken C1-H4, C2-O3; formed O3-H4
barrier 67.2 ± 0.9 kcal/mol; ΔE = 32.5 ± 0.8 kcal/mol

* * *

CC(=O)C[C@@H]1C(=O)NC(=O)[C@H:1]1[C@@H:2]1C[O:3]1>>CC(=O)CC1C(=O)NC(=O)/[C:1]1=[CH:2]\C[OH:3]
broken C1-H4, C2-O3; formed O3-H4
barrier 58.4 ± 1.0 kcal/mol; ΔE = -11.7 ± 1.0 kcal/mol